Calculated reactions and barriers (gas phase, electronic energies; reactants and products apart)

reactant: NNC[C:1]1=[N:2][O:3][CH2:4]1
product: NNC[C:1]#[N:2].[O:3]=[CH2:4]
bonds: broken C1–C4, N2–O3
reaction energy: -140 ± 2 kJ/mol
barrier: 157 ± 9 kJ/mol

reactant: C1O[N:4]=C1[CH2:3][NH:2][NH2:1]
product: C1O[NH:4]C1=[CH2:3].[NH:1]=[NH:2]
bonds: broken N1–H5, N2–C3; formed N4–H5
reaction energy: 127 ± 2 kJ/mol
barrier: 195 ± 2 kJ/mol

reactant: C1ON=C1[CH2:3][NH:2][NH2:1]
product: C1ON=C1[CH:3]=[NH:2].[NH3:1]
bonds: broken N1–N2, C3–H4; formed N1–H4
reaction energy: -42 ± 2 kJ/mol
barrier: 231 ± 2 kJ/mol

reactant: C(N[NH2:1])[C:2]1=[N:3]OC1
product: C1N[NH:1][C:2]12CO[NH:3]2
bonds: broken N1–H4; formed N1–C2, N3–H4
reaction energy: 66 ± 2 kJ/mol
barrier: 296 ± 2 kJ/mol

* * *

reactant: CCC1=C[CH2:1][CH:2]1Br
product: CC/C(C=[CH2:1])=[CH:2]\Br
bonds: broken C1–C2
reaction energy: -26 ± 2 kJ/mol
barrier: 140 ± 2 kJ/mol

reactant: CCC1=C[CH2:1][CH:2]1[Br:3]
product: CCC1=C[CH:1]=[CH:2]1.[BrH:3]
bonds: broken C1–H4, C2–Br3; formed Br3–H4
reaction energy: 242 ± 2 kJ/mol
barrier: 268 ± 2 kJ/mol

reactant: CC[C:1]1=[CH:2][CH2:3]C1Br
product: CC[C@@:1]12[C@H](Br)[C@@H:3]1[CH2:2]2
bonds: broken C3–H4; formed C1–C3, C2–H4
reaction energy: 72 ± 2 kJ/mol
barrier: 349 ± 2 kJ/mol

* * *

reactant: C[C:3](CO)([O:2]C#[CH:1])[CH2:4]CO
product: C(=[CH2:1])=[O:2].C/[C:3](CO)=[CH:4]/CO
bonds: broken O2–C3, C4–H5; formed C1–H5
reaction energy: -58 ± 2 kJ/mol
barrier: 122 ± 2 kJ/mol

reactant: OCC[C:3](CO)([O:2]C#[CH:1])[CH3:4]
product: C(=[CH2:1])=[O:2].OCC[C:3](CO)=[CH2:4]
bonds: broken O2–C3, C4–H5; formed C1–H5
reaction energy: -63 ± 2 kJ/mol
barrier: 141 ± 2 kJ/mol

reactant: CC(CCO)(C[OH:3])O[C:2]#[CH:1]
product: CC1(CCO)C[O:3][C:2](=[CH2:1])O1
bonds: broken O3–H4; formed C1–H4, C2–O3
reaction energy: -170 ± 2 kJ/mol
barrier: 226 ± 2 kJ/mol

reactant: C#C[O:1][C:2](C)(CO)[CH2:3]CO
product: C#C[OH:1].C/[C:2](CO)=[CH:3]\CO
bonds: broken O1–C2, C3–H4; formed O1–H4
reaction energy: 86 ± 2 kJ/mol
barrier: 240 ± 2 kJ/mol

reactant: CC(CO)(CC[OH:2])OC#[CH:1]
product: CC1(CO)CC[O:2][CH2:1][C]O1
bonds: broken O2–H3; formed C1–O2, C1–H3
reaction energy: 84 ± 2 kJ/mol
barrier: 268 ± 2 kJ/mol

reactant: CC(CO)(C[CH2:3][OH:4])O[C:2]#[CH:1]
product: CC1(CO)C[CH2:3]/[C:2](=[CH:1]\[OH:4])O1
bonds: broken C3–O4; formed C1–O4, C2–C3
reaction energy: -184 ± 2 kJ/mol
barrier: 377 ± 2 kJ/mol

* * *

reactant: C/[CH:1]=[C:2](\Cl)CS.CC[c:3]1cc[cH:4]o1
product: CC[C@@:3]12C=C[C@@H:4](O1)[C@@H:1](C)[C@:2]2(Cl)CS
bonds: formed C1–C4, C2–C3
reaction energy: -48 ± 4 kJ/mol
barrier: 100 ± 4 kJ/mol

reactant: C/C=C(\Cl)C[SH:1].CC[c:2]1cc[cH:3]o1
product: C/C=C(\Cl)C[S:1][C:2]1(CC)C=C[CH2:3]O1
bonds: broken S1–H4; formed S1–C2, H4–C3
reaction energy: -10 ± 4 kJ/mol
barrier: 146 ± 4 kJ/mol

reactant: C/C=C(\Cl)C[SH:1].CCc1c[cH:2][cH:3]o1
product: C/C=C(\Cl)C[S:1][CH:3]1OC(CC)=C[CH2:2]1
bonds: broken S1–H4; formed S1–C3, H4–C2
reaction energy: -33 ± 4 kJ/mol
barrier: 202 ± 4 kJ/mol